Calculated barriers (gas phase, electronic energies; relative to separate molecules; closed-shell steps only; from a machine-learned potential)

NC1=C(N=O)C1.OC1(F)NS1
* N[C@@]12CC1=NOS[C@@](O)(F)N2, activation energy 16.5 ± 0.8 kcal/mol

---

N/N=C\NO.NN=C=S
* N=NC(=S)C(NN)NO, activation energy 28.5 ± 0.7 kcal/mol

---

CC#C[C@@]1(N)OCC[C@@H]1O
* CC#CC(=N)C(O)CCO, activation energy 49.4 ± 0.7 kcal/mol
* CC=C=C(N)C(O)CC=O, activation energy 51.5 ± 0.8 kcal/mol
* CC1=C=C(N)C(O)CCO1, activation energy 53.3 ± 0.7 kcal/mol
* CC=C=C(N)OCCC=O, activation energy 53.8 ± 0.7 kcal/mol
* CC#C/C(N)=C(\O)CCO, activation energy 69.1 ± 0.7 kcal/mol
* CC#CC(N)OCCC=O, activation energy 89.9 ± 0.7 kcal/mol

---

BrC1=C2CCN2S1.N=C1C2OP12
* [NH-]C1=COP12=[N+]1CCC1=C(Br)S2, activation energy 14.6 ± 2.2 kcal/mol

---

CC[C@@H](C)[C@H](O)N(C)O
* C=N[C@@H](O)[C@H](C)CC.O, activation energy 57.8 ± 0.6 kcal/mol
* CC/C(C)=C\N(C)O.O, activation energy 65.2 ± 0.6 kcal/mol
* CC/C(C)=C/O.CNO, activation energy 75.6 ± 0.6 kcal/mol
* CCC(C)C=O.CNO, activation energy 78.3 ± 0.7 kcal/mol
* CCCC.CN(O)C=O, activation energy 93.6 ± 0.6 kcal/mol

---

C#C/N=C(\NC)OC
* C=C=N/C(=N/C)OC, activation energy 37.8 ± 0.6 kcal/mol
* C#CN(C)C(=O)NC, activation energy 57.9 ± 0.6 kcal/mol
* CC=C=NC(=N)OC, activation energy 81.8 ± 0.6 kcal/mol